Computed reactions, easiest found (gas phase, electronic energies; relative to separate molecules)

C1=CCC=C1.O=C(O)C1CS1
- O=C(O[C@@H]1C=CCC1)[C@@H]1CS1: energy change -54 ± 3 kJ/mol, Ea = 120 ± 3 kJ/mol  (addition)
- O[C@@]1([C@H]2CS2)O[C@@H]2C=C[C@H]1C2: energy change +11 ± 3 kJ/mol, Ea = 135 ± 3 kJ/mol  ([4+2] cycloaddition)
- O[C@@]1([C@H]2CS2)O[C@H]2C=C[C@@H]1C2: energy change +17 ± 3 kJ/mol, Ea = 137 ± 3 kJ/mol  ([4+2] cycloaddition)
- O=C(O)[C@@]1([C@H]2C=CCC2)CS1: energy change -90 ± 3 kJ/mol, Ea = 206 ± 3 kJ/mol  (addition)
- O=C(O)[C@@]1([C@@H]2C=CCC2)CS1: energy change -93 ± 3 kJ/mol, Ea = 220 ± 3 kJ/mol  (addition)
- O/C(OC1CC=CC1)=C1/CS1: energy change +97 ± 3 kJ/mol, Ea = 230 ± 3 kJ/mol  (addition)
- O=C(O)[C@@H]1S[C@H]1[C@@H]1C=CCC1: energy change -93 ± 3 kJ/mol, Ea = 249 ± 3 kJ/mol  (addition)

C1=CCC=C1.C1CC1C1CS1
- C1=C[C@@H]2C[C@H]1C[C@H](C1CC1)S2: energy change -128 ± 3 kJ/mol, Ea = 205 ± 3 kJ/mol
- C1=C[C@@H]([C@H]2S[C@H]2C2CC2)CC1: energy change -88 ± 3 kJ/mol, Ea = 224 ± 3 kJ/mol  (addition)
- C1=C[C@@H]([C@@H]2S[C@H]2C2CC2)CC1: energy change -93 ± 3 kJ/mol, Ea = 226 ± 3 kJ/mol  (addition)
- C1=C[C@@H](C2([C@@H]3CS3)CC2)CC1: energy change -89 ± 3 kJ/mol, Ea = 235 ± 3 kJ/mol  (addition)
- C1=C[C@@H]([C@H]2C[C@@H]2[C@@H]2CS2)CC1: energy change -85 ± 3 kJ/mol, Ea = 259 ± 3 kJ/mol  (addition)
- C1=C[C@@H]([C@H]2C[C@H]2[C@H]2CS2)CC1: energy change -79 ± 3 kJ/mol, Ea = 268 ± 3 kJ/mol  (addition)

C1=CCC=C1.N#CCC1CS1
- C1=C[C@H]2C[C@@H]1C(C[C@H]1CS1)=N2: energy change -18 ± 3 kJ/mol, Ea = 113 ± 3 kJ/mol  ([4+2] cycloaddition)
- N#CC[C@@]1([C@H]2C=CCC2)CS1: energy change -93 ± 3 kJ/mol, Ea = 210 ± 3 kJ/mol  (addition)
- N#CC[C@@H]1S[C@H]1[C@H]1C=CCC1: energy change -95 ± 3 kJ/mol, Ea = 212 ± 3 kJ/mol  (addition)
- N#CC[C@@H]1S[C@@H]1[C@@H]1C=CCC1: energy change -91 ± 3 kJ/mol, Ea = 220 ± 3 kJ/mol  (addition)

C1=CCC=C1.c1cc(C2CS2)ccn1
- C1=C[C@@H]2[C@H](C1)[C@H]1C=N[C@@H]2C=C1[C@H]1CS1: energy change -23 ± 4 kJ/mol, Ea = 128 ± 4 kJ/mol  ([4+2] cycloaddition)
- C1=C[C@H]2C[C@@H]1[C@@H]1C([C@@H]3CS3)=CC=N[C@@H]12: energy change +8 ± 4 kJ/mol, Ea = 129 ± 4 kJ/mol  ([4+2] cycloaddition)
- C1=C[C@]2([C@@H]3CS3)[C@@H]3C=C[C@@H](C3)[C@@H]2C=N1: energy change +19 ± 4 kJ/mol, Ea = 139 ± 5 kJ/mol  ([4+2] cycloaddition)
- C1=CC([C@@H]2C=C([C@H]3CS3)CC=N2)C=C1: energy change +33 ± 4 kJ/mol, Ea = 209 ± 4 kJ/mol  (addition)
- C1=C[C@@H](c2cnccc2[C@H]2CS2)CC1: energy change -82 ± 4 kJ/mol, Ea = 214 ± 4 kJ/mol  (addition)

C1=CCC=C1.C1O[C@@H]1[C@H]1CS1
- C1=C[C@H]([C@]2([C@@H]3CO3)CS2)CC1: energy change -87 ± 3 kJ/mol, Ea = 215 ± 3 kJ/mol  (addition)
- C1=C[C@@H]([C@H]2O[C@@H]2[C@H]2CS2)CC1: energy change -98 ± 3 kJ/mol, Ea = 224 ± 3 kJ/mol  (addition)
- C1=C[C@H]([C@H]2O[C@@H]2[C@H]2CS2)CC1: energy change -98 ± 3 kJ/mol, Ea = 225 ± 3 kJ/mol  (addition)
- C1=CCC([C@]2([C@@H]3CO3)CS2)C1: energy change -86 ± 3 kJ/mol, Ea = 338 ± 3 kJ/mol  (addition)

C1=CCC=C1.FC(F)(F)C1CS1
- FC(F)(F)[C@@H]1C[C@@H]2C=C[C@@H](C2)S1: energy change -132 ± 4 kJ/mol, Ea = 197 ± 4 kJ/mol
- FC(F)(F)[C@@]1([C@@H]2C=CCC2)CS1: energy change -89 ± 4 kJ/mol, Ea = 213 ± 4 kJ/mol  (addition)
- FC(F)(F)[C@@H]1S[C@H]1[C@H]1C=CCC1: energy change -94 ± 4 kJ/mol, Ea = 216 ± 4 kJ/mol  (addition)
- FC(F)(F)[C@@H]1S[C@@H]1[C@H]1C=CCC1: energy change -85 ± 4 kJ/mol, Ea = 228 ± 4 kJ/mol  (addition)

C1=CCC=C1.C=CCC1CS1
- C1=C[C@@H]2C[C@H]1C[C@@H]2C[C@@H]1CS1: energy change -119 ± 3 kJ/mol, Ea = 90 ± 3 kJ/mol  ([4+2] cycloaddition)
- C1=C[C@@H](C/C=C/[C@H]2CS2)CC1: energy change -90 ± 3 kJ/mol, Ea = 145 ± 3 kJ/mol  (addition)
- C1=CCC(C/C=C\C2CS2)C1: energy change -89 ± 3 kJ/mol, Ea = 148 ± 3 kJ/mol  (addition)

C1=CCC=C1.OCCC1CS1
- OCC[C@@]1([C@@H]2C=CCC2)CS1: energy change -89 ± 3 kJ/mol, Ea = 216 ± 3 kJ/mol  (addition)
- C1=C[C@@H](OCC[C@H]2CS2)CC1: energy change -50 ± 3 kJ/mol, Ea = 216 ± 3 kJ/mol  (addition)
- OCC[C@@H]1S[C@@H]1[C@H]1C=CCC1: energy change -87 ± 3 kJ/mol, Ea = 226 ± 3 kJ/mol  (addition)
- OCC[C@@]1([C@H]2C=CCC2)CS1: energy change -89 ± 3 kJ/mol, Ea = 238 ± 3 kJ/mol  (addition)
- OCC[C@@H]1SC[C@@H]2C=C[C@H]1C2: energy change -130 ± 3 kJ/mol, Ea = 322 ± 9 kJ/mol